Ring opening, calculated (gas phase, no zero-point energy; closed-shell steps only; machine-learned potential)

reaction energy in kcal/mol
- CC1=C[C@@H]2CO[C@H]12 → CC1=COCC=C1: -33.7 ± 0.3
- COC1=CC(O)(Br)C1 → C=C(/C=C(\O)Br)OC: -7.5 ± 0.6
- SC1=C(Cl)C1 → C=C(Cl)[C]S: +7.1 ± 0.3
- NN1C=NCCC12CNO2 → N[N+]1=C(CN[O-])CCN=C1: +32.4 ± 2.1
- C/N=C1\C(C)=CN1C → CN=C=C(C)/C=N/C: -8.8 ± 0.6
- CC1CCSPN1C → CC(CC[S-])[N+](C)=P: +56.3 ± 2.1
- OC1(S)OC1=C=C=C=S → [O-]C(=C=C=C=S)C(O)=[SH+]: -10.8 ± 2.1
- FC1(Cl)NN1CCl → F/C(Cl)=[NH+]\[N-]CCl: +14.1 ± 0.5
- C#CC(=O)[C@@H]1N[C@H]1C=C → C#C/C([O-])=C/[NH+]=C/C=C: -1.4 ± 0.7